Computed reactions, easiest found (gas phase, electronic energies; reactants and products apart; closed-shell steps only; machine-learned potential)

CC(O)CN(C)C

| product | reaction energy (kcal/mol) | barrier (kcal/mol) |
|---|---|---|
| C=CCN(C)C.O | 18.0 ± 0.5 | 74.4 ± 0.5 |
| C[C-](O)C[NH+](C)C | 69.7 ± 0.5 | 74.9 ± 0.5 |
| CC=O.CN(C)C | 17.2 ± 0.5 | 91.3 ± 0.5 |
| C.CN(C)CC=O | 15.3 ± 0.5 | 92.7 ± 0.5 |
| C.C=NC.CC=O | 27.7 ± 0.5 | 100.8 ± 2.1 |

F[C@@H]1NO[C@]1(F)S

| product | reaction energy (kcal/mol) | barrier (kcal/mol) |
|---|---|---|
| ONC(F)C(F)=S | -8.0 ± 0.5 | 38.8 ± 0.5 |
| ON/C(F)=C(\F)S | 4.0 ± 0.5 | 93.0 ± 0.5 |

CNCC(C)=N.O=C1OC=C2CN12

| product | reaction energy (kcal/mol) | barrier (kcal/mol) |
|---|---|---|
| C=C(CNC)NC1(O)OC=C2CN21 | 1.0 ± 0.9 | 42.0 ± 0.9 |

NCCCP(F)CNS

| product | reaction energy (kcal/mol) | barrier (kcal/mol) |
|---|---|---|
| F.NCCC/P=C/NS | 33.7 ± 0.6 | 68.0 ± 0.6 |
| C=CCP(F)CNS.N | 15.9 ± 0.6 | 75.0 ± 0.6 |